Addition, calculated (gas phase, no zero-point energy; relative to separate molecules; closed-shell steps only; ±0.8 kcal/mol)

(barrier, reaction energy; kcal/mol)
CP(C)C=C=O.OC(S)C#CS>>CP(C)/C=C(\O)SC#CC(O)S  40.2  -11.6
C=C(BC)NO.N#C[C@H]1O[C@@H]1F>>C=C(BC)NOC(=N)[C@H]1O[C@@H]1F  53.5  -16.6
C=CSCBr.OC/C=N\O>>C[C@H](SCBr)[C@@H](CO)N=O  34.8  -10.4
C=CSCBr.OC/C=N\O>>O/N=C\COCCSCBr  53.4  -14.7
N#CC1(F)CS1.N=C/C=N/CS>>N=C=CN(CS)C(=N)C1(F)CS1  38.5  -5.0
CC(=C=O)CP.N#CCC=N>>CC(CP)C(=O)/N=C\CC#N  49.3  -31.2